Calculated reaction path (electronic energies, gas phase; ±0.7 kcal/mol)

CCOC(CC)(N=N)OC → CC/C(=N/N)OC.CC=O (loss of acetaldehyde)

Start (Å)
C -1.73 2.73 0.45
C -0.59 1.95 -0.15
O -0.85 0.56 0.09
C 0.22 -0.30 -0.09
C -0.31 -1.73 -0.03
C -1.24 -1.98 1.15
N 1.10 -0.11 1.12
N 2.19 0.42 0.86
O 0.83 0.03 -1.29
C 1.78 -0.90 -1.80
H -1.61 3.79 0.24
H -1.77 2.59 1.53
H -2.68 2.39 0.03
H -0.51 2.11 -1.22
H 0.36 2.23 0.31
H -0.83 -1.90 -0.97
H 0.54 -2.41 0.01
H -2.12 -1.35 1.08
H -0.75 -1.78 2.09
H -1.57 -3.02 1.14
H 2.67 0.52 1.76
H 1.29 -1.80 -2.17
H 2.53 -1.16 -1.06
H 2.26 -0.39 -2.63

Saddle point (Å), 38 kcal/mol above the start
C -1.41 2.78 0.60
C -0.60 1.81 -0.20
O -0.95 0.53 -0.03
C 0.13 -0.47 -0.19
C -0.54 -1.82 -0.17
C -1.30 -2.11 1.12
N 0.92 -0.23 0.95
N 1.57 0.93 0.79
O 0.69 -0.16 -1.44
C 1.90 -0.84 -1.72
H -1.00 3.79 0.50
H -1.42 2.49 1.65
H -2.45 2.80 0.25
H -0.26 2.07 -1.20
H 0.89 1.67 0.30
H -1.20 -1.86 -1.03
H 0.24 -2.57 -0.32
H -2.08 -1.38 1.28
H -0.62 -2.10 1.98
H -1.76 -3.10 1.06
H 1.82 1.26 1.72
H 1.72 -1.90 -1.91
H 2.61 -0.73 -0.91
H 2.30 -0.39 -2.63

Product (Å), -6 kcal/mol from the start
C -1.78 2.36 1.00
C -1.97 1.42 -0.14
O -2.85 0.59 -0.20
C 0.55 -0.51 -0.24
C -0.40 -1.65 -0.26
C -0.90 -2.06 1.12
N 0.92 0.07 0.83
N 1.86 1.09 0.67
O 0.98 -0.08 -1.48
C 2.24 -0.65 -1.85
H -0.81 2.16 1.46
H -2.57 2.24 1.74
H -1.76 3.39 0.64
H -1.25 1.52 -0.97
H 1.74 1.59 -0.21
H -1.24 -1.37 -0.90
H 0.09 -2.50 -0.75
H -1.46 -1.25 1.58
H -0.08 -2.32 1.78
H -1.57 -2.92 1.03
H 1.77 1.72 1.46
H 2.15 -1.73 -1.96
H 3.00 -0.42 -1.09
H 2.52 -0.20 -2.79

Bond lengths, start to saddle to product (Å; atoms in order): C2–H15 1.09, 1.58, 3.72; O3–C4 1.39, 1.48, 3.58; N8–H15 2.63, 1.12, 1.01